O=C=CCC(=O)O with 12 partners: lowest calculated barriers found (electronic energies, gas phase; reactants and products apart; closed-shell steps only; machine-learned potential, ±0.6 kcal/mol)

| partner | products | barrier (kcal/mol) | reaction energy (kcal/mol) |
|---|---|---|---|
| hydroxyborane | O=CC(BO)CC(=O)O | 11.7 | -35.7 |
| formic acid | O=C=CCC(O)(O)OC=O | 14.0 | 1.8 |
| isoprene | C=C[C@]1(C)CC(=O)[C@H]1CC(=O)O | 22.5 | -24.0 |
| hydrogen cyanide | N=COC(=O)CC=C=O | 24.1 | -2.5 |
| ammonia | N/C(O)=C/CC(=O)O | 24.5 | -15.3 |
| cyclopentadiene | O=C(O)C/C=C(/O)C1C=CC=C1 | 32.5 | -17.6 |
| hydrogen sulfide | O=C(O)CCC(=O)S | 34.5 | -32.8 |
| ethanol | CCOC(=O)CCC(=O)O | 34.6 | -44.0 |
| hydroxylamine | O=C(O)CCC(=O)NO | 35.0 | -42.5 |
| hydrazine | NNC(=O)CC=C=O.O | 35.8 | -5.8 |
| methylamine | CNC(O)(O)CC=C=O | 38.1 | -1.0 |
| trimethylphosphine | CP(C)CC1(O)CCC(=O)O1 | 59.2 | -32.9 |